Lowest calculated barriers found (gas phase, no zero-point energy; products apart; closed-shell steps only)

Reactions of CC(=O)CC(=O)/C=C(/C)[O-]

| product | barrier (kcal/mol) | reaction energy (kcal/mol) | kind |
|---|---|---|---|
| C=C([O-])CC(=O)CC(C)=O | 43.3 ± 0.4 | +19.0 ± 0.4 | [1,5] hydrogen shift |
| CC(=O)CC(O)=C=C(C)[O-] | 65.7 ± 0.4 | +41.7 ± 0.4 | [1,3] hydrogen shift |
| CC(=O)C/C(C=O)=C(/C)[O-] | 105.8 ± 0.5 | +0.9 ± 0.4 |  |

Reactions of CC#C[C@@H]1C[C@@H](CC)O1

| product | barrier (kcal/mol) | reaction energy (kcal/mol) | kind |
|---|---|---|---|
| C=CC#CC.CCC=O | 55.3 ± 2.0 | +3.7 ± 0.4 | retro-[2+2] cycloaddition |
| C=CCC.CC#CC=O | 65.5 ± 0.4 | +9.4 ± 0.4 | retro-[2+2] cycloaddition |
| CC=C=CCC(=O)CC | 65.5 ± 2.0 | -22.1 ± 0.4 |  |